Loss of methane, calculated barrier and reaction energy (gas phase, no zero-point energy; products apart; closed-shell steps only; from a machine-learned potential)

(barrier, reaction energy; eV)
C/C(N)=C(\C)C(C)(N)O | C.CC(=N)/C(C)=C(\N)O | 2.67 ± 0.03 | +0.29 ± 0.03
CC/C=C(\O)S | C.C=CC(=O)S | 2.72 ± 0.02 | +0.17 ± 0.02
CSN(C)C(N)=O | C.C=[N+]([S-])C(N)=O | 2.93 ± 0.09 | +1.18 ± 0.02
[BH3-]O/C(COC)=[O+]\C | BOC1(OC)CO1.C | 3.19 ± 0.03 | -0.40 ± 0.02
C=C=CO/C(C)=C(\CO)SC | C.C=C=COC(=C)C(=S)CO | 3.19 ± 0.03 | +0.64 ± 0.03
C/C=N\CSN | C.C1=NCSN1 | 3.50 ± 0.02 | +0.02 ± 0.02
CN(CF)NC(C)(N)O | C.CN(CF)NC(N)=O | 3.51 ± 0.03 | -0.28 ± 0.03
CC(C)[C@@H](C)[C@](C)(S)N(C)N | C.CC(C)C(C)C(=S)N(C)N | 3.59 ± 0.03 | -0.12 ± 0.03
CC(O)(CN)C1(O)COC1 | C.NCC(=O)C1(O)COC1 | 4.00 ± 0.03 | +0.49 ± 0.03
CO[C@@H]1OCN1[C@@](C)(N)O | C.CC(N)(O)N1COC1=O | 4.00 ± 0.03 | -1.03 ± 0.03